Calculated barriers (gas phase, no zero-point energy; closed-shell steps only)

product, barrier (kcal/mol)

N#CC1(CCl)NCS1
C=[NH+]C([S-])(C#N)CCl	30.8 ± 0.6
N#C/C(CCl)=[NH+]\C[S-]	36.7 ± 2.1
N=C=C(CCl)NC=S	69.2 ± 0.6


OB(O)CCF
C=CB(O)O.F	59.0 ± 0.4
CC1OB1O.F	75.9 ± 0.5
CCF.O=BO	76.6 ± 0.4


Cc1ccc(C(C)F)cc1
C=Cc1ccc(C)cc1.F	58.9 ± 0.7
C[C@H](F)C1=C[C@H]2C[C@H]2C=C1	87.5 ± 2.2
C[C@@H]1C=C[C@]2(C=C1)C[C@H]2F	93.3 ± 0.8


NC/C=N/OC(=O)C[SiH3]
N#CCN.O=C(O)C[SiH3]	34.9 ± 0.6
N/C=C/NOC(=O)C[SiH3]	65.8 ± 0.7
NCC(N=O)C(=O)C[SiH3]	71.2 ± 0.7
NCCN=O.O=C=C[SiH3]	74.9 ± 0.6


CC(=O)O/N=C/N
CC(=O)O.N#CN	40.8 ± 0.5
CC(=O)ONC=N	51.0 ± 0.5
C=C=O.[NH2+]=CN[O-]	55.6 ± 0.5
C=C(O)O/N=C/N	72.8 ± 0.5


C=C1SSCC[C@H]1[Si@H](C)O
CC(=S)[C@@H](CC=S)[Si@H](C)O	50.4 ± 0.7
C=CC(C(=C)[SH]=S)[SiH](C)O	57.7 ± 0.7
C[SiH]([O-])C1CC[S+]2SC12C	63.3 ± 0.7
C[Si@@H]1OC[C@@H]2SSCC[C@H]21	81.0 ± 0.7
C=C1CCCSS1.C=[SiH]O	99.3 ± 0.7


F[C@]12C[C@H](CO1)CS2
FC1=CC(CS)CO1	54.1 ± 0.6
F[C-]1CC2CO[S+]1C2	67.1 ± 0.6
OCC1C=C(F)SC1	74.7 ± 0.6
FC(=S)CC1COC1	88.9 ± 0.6
F.[C]1OC[C@@H]2CS[C@H]12	110.2 ± 0.6


FC(Cc1cccs1)c1ccc(C(F)(F)F)cc1
C=C1SC=C[C@H]1[C@H]1C=C(C(F)(F)F)C=C/C1=C\F	69.1 ± 1.3


FC(C[SiH3])Cc1ccccc1
F[C@H]1C[SiH2][C@@H]2C=CCC(=C2)C1	57.8 ± 0.8
F[C@H]1C[SiH2][C@H]2C=CCC(=C2)C1	57.9 ± 0.8
FC(C=C1C=CCC=C1)C[SiH3]	101.3 ± 0.8


C=CCC(=O)N=C=O
C=CC=C=O.N#CO	61.6 ± 0.6
C=CC=C=O.N=C=O	61.8 ± 0.6
C=C/C=C(/O)N=C=O	68.7 ± 0.6
C=CC1O/C1=N/C=O	69.8 ± 0.6
O=C=NC1C=CCO1	75.7 ± 0.6
C#C.C=C(O)N=C=O	76.4 ± 0.6
O=C1C=CCC(O)=N1	81.8 ± 0.6


CC(=O)C(F)C[Si](C)(C)C
C=CC(C)=O.C[Si](C)(C)F	45.5 ± 0.7
CC(=O)/C=C/[Si](C)(C)C.F	59.1 ± 0.7
CC1(C)O[Si](C)(C)CC1F	62.4 ± 0.7
C=C(O)C(F)C[Si](C)(C)C	71.0 ± 0.7
C[C@]1(O)C[Si](C)(C)C[C@H]1F	80.2 ± 0.7
C=[Si](C)C.CC(=O)C(C)F	93.2 ± 0.7


C=NOC(=O)CF
C#N.O=C(O)CF	36.8 ± 0.5
C=NO/C(O)=C\F	73.6 ± 0.5
O=C1CN(CF)O1	73.9 ± 0.5